Computed reactions, easiest found (electronic energies, gas phase; reactants and products apart; closed-shell steps only; machine-learned potential)

Start: C#CNC1=CN1.NOCOC=O

| product | barrier (kJ/mol) | reaction energy (kJ/mol) | kind |
|---|---|---|---|
| C#CNC1=N[C@H]1[C@H](O)OCON | 9 ± 4 | -185 ± 4 | addition |
| NOCOC(O)C=C=NC1=CN1 | 115 ± 4 | -66 ± 4 | addition |
| C#C/N=C1/N[C@H]1[C@H](O)OCON | 123 ± 4 | -172 ± 4 | addition |

Start: OC=C=C=NCCO

| product | barrier (kJ/mol) | reaction energy (kJ/mol) | kind |
|---|---|---|---|
| O=CC=C=NCCO | 160 ± 2 | -88 ± 2 | [1,3] hydrogen shift |
| C=CO.N#C/C=C\O | 167 ± 2 | -94 ± 2 |  |
| C=NC=C=CO.C=O | 241 ± 2 | 94 ± 2 | loss of formaldehyde |
| C=CN=C=C=CO.O | 287 ± 2 | 40 ± 2 | loss of water |
| OC1C=C=NCCO1 | 288 ± 2 | -14 ± 3 |  |

Start: CSC(N)C=N

| product | barrier (kJ/mol) | reaction energy (kJ/mol) | kind |
|---|---|---|---|
| C#N.C[SH+][CH-]N | 299 ± 2 | 304 ± 2 | loss of hydrogen cyanide |

Start: COC1(C(C)=S)CC(O)=C1N

| product | barrier (kJ/mol) | reaction energy (kJ/mol) | kind |
|---|---|---|---|
| C=C(O)/C(N)=C(/OC)C(C)=S | 101 ± 3 | -38 ± 3 | ring opening |
| CO/C(CC(O)=C=N)=C(/C)S | 170 ± 3 | 48 ± 3 |  |
| C=O.CC(=S)C1=C(N)C(O)C1 | 183 ± 3 | 4 ± 3 | loss of formaldehyde |
| COC1(C(C)=[SH+])CC(O)=C1[NH-] | 204 ± 9 | 173 ± 9 | [1,5] hydrogen shift |
| COC(C)(C(C)=S)C(N)=C=O | 329 ± 4 | -8 ± 3 |  |

Start: CC(C)C1=C(F)SC1

| product | barrier (kJ/mol) | reaction energy (kJ/mol) | kind |
|---|---|---|---|
| C=C(C(F)=S)C(C)C | 116 ± 2 | -41 ± 2 | ring opening |

Start: CCC(=S)CNC#CS

| product | barrier (kJ/mol) | reaction energy (kJ/mol) | kind |
|---|---|---|---|
| CCC(=S)C[NH+]=C=C[S-] | 167 ± 3 | 23 ± 3 | [1,2] hydrogen shift |
| C/C=C1\CN/C(=C\S)S1 | 183 ± 3 | -152 ± 3 |  |
| CCC1(S)CN=C=C1S | 247 ± 3 | 104 ± 9 |  |
| CC/C([S-])=C/NC=C=[SH+] | 257 ± 3 | 67 ± 3 | [1,3] hydrogen shift |
| C/C=C(\S)CNC#CS | 269 ± 3 | 7 ± 3 | [1,3] hydrogen shift |

Start: O=NC1=C(F)SN1.O[C@H]1NC[C@@H]1F

| product | barrier (kJ/mol) | reaction energy (kJ/mol) | kind |
|---|---|---|---|
| O/N=C1/NS[C@@]1(F)O[C@H]1NC[C@@H]1F | 84 ± 4 | -113 ± 4 | addition |
| O/N=C1/NS[C@]1(F)[C@]1(F)CN[C@@H]1O | 203 ± 4 | -143 ± 4 | addition |

Start: CCC[C@]1(C)N=C[C@@H]1C

| product | barrier (kJ/mol) | reaction energy (kJ/mol) | kind |
|---|---|---|---|
| C/C=C/N=C(/C)CCC | 143 ± 3 | -33 ± 3 | ring opening |